Easiest reactions found, calculated (electronic energies, gas phase; products apart; closed-shell steps only)

reaction, barrier, reaction energy (eV)
CCC1(N)BOCC1=S>>C=C.NC1=C(S)COB1  1.56 ± 0.03  +0.70 ± 0.03
CCC1(N)BOCC1=S>>CC[C@]12BOC[C@@]1(S)N2  1.78 ± 0.03  +0.44 ± 0.03
CCC1(N)BOCC1=S>>BOCC(=S)/C(N)=C/C  1.78 ± 0.03  +0.69 ± 0.03
CCC1(N)BOCC1=S>>C=C.[NH3+]C1=C([S-])COB1  1.82 ± 0.03  +1.20 ± 0.03
CCC1(N)BOCC1=S>>CCC1(N)BOC=C1S  2.72 ± 0.03  +0.18 ± 0.03
CCC1(N)BOCC1=S>>CCC(=N)BOCC=S  4.19 ± 0.03  +0.77 ± 0.03
CB1N/C1=C/N=N>>CB1NN=CC1=N  1.14 ± 0.02  -2.11 ± 0.02
CB1N/C1=C/N=N>>CB1NC12C=NN2  1.26 ± 0.02  +0.17 ± 0.02
CB1N/C1=C/N=N>>CB1N=C1/C=N/N  3.20 ± 0.02  -0.40 ± 0.02
CC(C)OCOCCl>>C=C(C)OCOC.Cl  2.48 ± 0.03  +0.74 ± 0.02
CC(C)OCOCCl>>C=CC.OCOCCl  2.89 ± 0.02  +0.76 ± 0.02
CC(C)OCOCCl>>C=O.CC(C)OCCl  3.58 ± 0.03  +0.61 ± 0.02
CC(C)OCOCCl>>CCC.O=COCCl  3.88 ± 0.09  -0.27 ± 0.02
C=C=C1CSC(=O)C1>>C#C[C@]12CS[C@@]1(O)C2  2.82 ± 0.03  +1.96 ± 0.02
C=C=C1CSC(=O)C1>>C=C1CC(=S)OC1=C  2.91 ± 0.09  -0.05 ± 0.02
C=C=C1CSC(=O)C1>>C#CC(=C)CC(=O)S  3.03 ± 0.09  +0.85 ± 0.02
C=C=C1CSC(=O)C1>>C=CC1=CC(=O)SC1  3.07 ± 0.02  -0.92 ± 0.02
C=C=C1CSC(=O)C1>>C=C=C(C=S)CC=O  3.41 ± 0.03  +1.06 ± 0.02
C=C=C1CSC(=O)C1>>C=C1OCC#CCS1  3.79 ± 0.02  +2.29 ± 0.02
C=C=C1CSC(=O)C1>>C=C1O[C@]23C[C@]12CS3  4.19 ± 0.03  +2.79 ± 0.02
NCCC1CCC1=O>>O[C@]12CC[C@H]1CCN2  1.48 ± 0.02  -0.18 ± 0.02
NCCC1CCC1=O>>C=C=O.C=CCCN  2.34 ± 0.02  +1.15 ± 0.02
NCCC1CCC1=O>>CCC1CCNC1=O  2.50 ± 0.02  -1.48 ± 0.02
NCCC1CCC1=O>>NCCC1(C=O)CC1  3.28 ± 0.02  +0.28 ± 0.02
NCCC1CCC1=O>>NCCC1=C(O)CC1  3.52 ± 0.02  +0.63 ± 0.02
NCCC1CCC1=O>>NCCCCC=C=O  3.54 ± 0.02  +0.21 ± 0.02
NCCC1CCC1=O>>C=N.CC1CCC1=O  4.63 ± 0.03  +0.98 ± 0.02
C=CCC(N)(F)CC>>C=CCC(=N)CC.F  1.82 ± 0.02  +0.77 ± 0.02
C=CCC(N)(F)CC>>C=C/C=C(\N)CC.F  1.88 ± 0.02  +0.66 ± 0.02
C=CCC(N)(F)CC>>C=CC/C(N)=C/C.F  1.94 ± 0.02  +0.89 ± 0.02
C=CCC(N)(F)CC>>C=CC.CCC(=N)F  2.53 ± 0.02  +0.80 ± 0.02
C=CCC(N)(F)CC>>C/C=C(/N)F.C=CC  3.06 ± 0.03  +1.26 ± 0.02
C=CCC(N)(F)CC>>C=C/C=C(/N)CC.F  3.29 ± 0.02  +0.68 ± 0.02
C=CCC(N)(F)CC>>C=CCC(=N)F.CC  4.62 ± 0.02  +0.86 ± 0.02